Calculated start, saddle point and product (gas phase, electronic energies; machine-learned potential, ±3 kJ/mol)

CC1(Cl)C=C(Cl)C=CO1 → CC1=CC(Cl)=CC(Cl)O1 ([1,5] shift of a group)

Start (Å)
C 0.58 -1.03 1.82
C 0.09 -0.67 0.44
Cl -0.69 -2.19 -0.27
C -0.94 0.41 0.42
C -0.99 1.22 -0.64
Cl -2.20 2.45 -0.78
C -0.02 1.10 -1.71
C 1.04 0.32 -1.49
O 1.22 -0.38 -0.34
H 1.06 -0.16 2.26
H 1.30 -1.84 1.75
H -0.25 -1.34 2.44
H -1.65 0.46 1.23
H -0.12 1.67 -2.62
H 1.87 0.21 -2.17

Saddle point (Å), 84 kJ/mol above the start
C 0.61 -1.04 1.90
C 0.28 -0.21 0.72
Cl -0.43 -2.14 -1.22
C -0.86 0.55 0.55
C -1.02 1.25 -0.63
Cl -2.39 2.25 -0.86
C -0.11 1.06 -1.66
C 0.98 0.29 -1.39
O 1.28 -0.11 -0.16
H 1.46 -0.61 2.43
H 0.87 -2.03 1.54
H -0.24 -1.10 2.56
H -1.63 0.54 1.31
H -0.27 1.45 -2.65
H 1.77 0.08 -2.09

Product (Å), -6 kJ/mol from the start
C 0.63 -0.89 2.06
C 0.21 -0.23 0.80
Cl 0.21 -1.73 -2.14
C -0.94 0.43 0.59
C -1.10 1.12 -0.67
Cl -2.41 2.24 -0.81
C -0.25 0.91 -1.68
C 0.80 -0.11 -1.48
O 1.19 -0.29 -0.15
H 1.55 -0.44 2.43
H 0.83 -1.95 1.88
H -0.14 -0.80 2.82
H -1.69 0.49 1.36
H -0.33 1.40 -2.63
H 1.71 0.07 -2.04

Changing bonds at start, saddle and product (Å; atoms numbered as listed): C2-Cl3 1.85, 2.83, 3.30; Cl3-C8 3.28, 2.81, 1.84


O=NOS[C@@H]1N[C@@]1(Br)CS → O=NSC[C@]1(Br)N[C@H]1SO

Start (Å)
O 3.26 0.50 0.17
N 2.98 0.31 1.27
O 1.63 1.02 1.69
S 1.03 2.03 0.56
C 0.25 0.92 -0.57
N -1.11 1.28 -1.08
C -0.96 0.14 -0.19
Br -1.67 0.27 1.58
C -1.17 -1.21 -0.82
S -0.12 -2.50 -0.11
H 0.89 0.49 -1.33
H -1.46 2.07 -0.55
H -0.89 -1.14 -1.87
H -2.22 -1.49 -0.76
H -0.65 -2.45 1.12

Saddle point (Å), 121 kJ/mol above the start
O 2.82 0.03 -0.37
N 2.57 -0.81 0.35
O 1.22 0.29 1.71
S 1.03 1.66 0.91
C 0.11 1.03 -0.48
N -1.20 1.40 -1.06
C -1.11 0.24 -0.20
Br -2.00 0.40 1.49
C -1.02 -1.18 -0.68
S 0.31 -1.98 0.30
H 0.75 0.61 -1.25
H -1.64 2.16 -0.54
H -0.76 -1.19 -1.74
H -1.95 -1.74 -0.53
H 0.65 -0.69 1.23

Product (Å), -48 kJ/mol from the start
O 1.85 -1.51 -1.64
N 1.73 -2.31 -0.77
O 1.36 1.18 2.21
S 0.72 2.24 1.13
C 0.31 1.15 -0.20
N -0.98 1.38 -0.92
C -0.83 0.21 -0.09
Br -1.82 0.11 1.56
C -0.80 -1.11 -0.81
S 0.12 -2.37 0.07
H 1.12 0.86 -0.86
H -1.52 2.09 -0.43
H -0.29 -0.97 -1.77
H -1.80 -1.48 -0.99
H 0.62 0.76 2.67

Bond lengths, start to saddle to product (Å; atoms in order): N2-O3 1.58, 2.21, 4.60; S10-H15 1.34, 1.62, 4.10; N2-S10 4.41, 2.54, 1.81; O3-H15 4.19, 1.24, 0.97


C#Cc1nson(N=O)s1 → C#C/C(=N/SN=O)SN=O

Start (Å)
C 1.03 2.65 -1.51
C 0.78 1.69 -0.83
C 0.36 0.60 -0.01
N 1.21 -0.17 0.56
S 0.92 -1.42 1.54
O -0.73 -1.35 1.92
N -1.48 -1.12 0.74
N -1.49 -2.15 -0.23
O -1.07 -3.19 0.18
S -1.40 0.46 0.15
H 1.28 3.48 -2.12

Saddle point (Å), 107 kJ/mol above the start
C 1.02 3.01 -1.10
C 0.78 1.90 -0.70
C 0.45 0.58 -0.28
N 1.37 -0.19 0.23
S 1.07 -1.73 0.66
O -0.73 -1.01 1.72
N -1.62 -0.89 0.85
N -1.40 -2.79 0.07
O -1.56 -3.55 0.90
S -1.23 0.15 -0.52
H 1.24 4.00 -1.44

Product (Å), -3 kJ/mol from the start
C 1.00 2.91 -0.93
C 0.69 1.78 -0.67
C 0.26 0.44 -0.40
N 1.12 -0.40 0.06
S 1.03 -2.01 0.30
O -1.12 -0.28 1.93
N -1.97 -0.31 1.13
N -0.77 -2.74 0.41
O -0.69 -3.91 0.39
S -1.43 0.10 -0.69
H 1.29 3.91 -1.15

Changing bonds at start, saddle and product (Å; atoms numbered as listed): S5-O6 1.69, 2.21, 3.20; N7-N8 1.41, 2.07, 2.80; S5-N8 3.08, 2.75, 1.94